Computed reactant, transition state and product (gas phase, electronic energies; ±1.7 kJ/mol)

C=C=CC(=O)OC.C=C[O-] → C#C/C=C(/[O-])OC.C=CO (hydrogen transfer between molecules)

19
reactant, positions in Å
C 1.61 0.00 -1.83
C 0.36 0.42 -1.74
C -0.87 0.79 -1.63
C 2.54 -0.04 -0.70
O 3.67 -0.49 -0.76
O 2.03 0.48 0.43
C 2.88 0.38 1.56
H 2.02 -0.36 -2.77
H -1.12 1.83 -1.79
H -1.71 0.09 -1.37
H 3.82 0.91 1.39
H 2.33 0.84 2.38
H 3.11 -0.66 1.79
C -3.16 -0.28 1.27
C -3.58 -0.94 0.15
O -3.14 -0.88 -1.05
H -3.65 -0.47 2.22
H -2.34 0.43 1.24
H -4.43 -1.64 0.32

19
transition state, 12 kJ/mol above the reactant
C 1.51 -0.00 -1.76
C 0.27 0.49 -1.68
C -0.96 0.84 -1.61
C 2.42 -0.07 -0.63
O 3.55 -0.54 -0.67
O 1.92 0.46 0.51
C 2.79 0.37 1.63
H 1.90 -0.39 -2.68
H -1.26 1.87 -1.77
H -1.93 -0.03 -1.35
H 3.73 0.89 1.43
H 2.26 0.83 2.45
H 3.02 -0.67 1.86
C -2.92 -0.25 1.14
C -3.34 -0.92 0.04
O -2.90 -0.85 -1.19
H -3.41 -0.44 2.09
H -2.10 0.45 1.11
H -4.18 -1.62 0.17

19
product, -13 kJ/mol relative to the reactant
C 1.33 0.27 -1.54
C 0.12 0.87 -1.76
C -1.06 1.27 -1.93
C 2.01 0.28 -0.29
O 3.11 -0.21 -0.05
O 1.31 0.91 0.71
C 1.98 0.92 1.96
H 1.84 -0.24 -2.35
H -1.52 2.20 -2.23
H -2.23 -0.15 -1.48
H 2.92 1.46 1.89
H 1.31 1.43 2.65
H 2.18 -0.09 2.31
C -1.57 -1.36 0.62
C -2.66 -1.48 -0.15
O -2.94 -0.82 -1.28
H -1.50 -1.98 1.51
H -0.76 -0.69 0.38
H -3.46 -2.17 0.12

Bond lengths, start to saddle to product (Å; atoms in order): C3–H10 1.12, 1.33, 1.90; H10–O16 1.75, 1.28, 1.00